Lowest calculated barriers found (gas phase, no zero-point energy; products apart; closed-shell steps only; machine-learned potential)

Start: C[C@@H]1[C@@H](Cl)C[C@H]1N
1. C=CC(C)C=N.Cl; Ea = 53.9 ± 0.5 kcal/mol   reaction energy +14.8 ± 0.5 kcal/mol  (loss of hydrogen chloride)
2. CC1=CCC1N.Cl; Ea = 58.7 ± 0.5 kcal/mol   reaction energy +22.8 ± 0.5 kcal/mol  (loss of hydrogen chloride)
3. C[C@@H]1C=C[C@H]1N.Cl; Ea = 60.9 ± 0.5 kcal/mol   reaction energy +25.9 ± 0.5 kcal/mol  (loss of hydrogen chloride)
4. C[C@@H](C=N)[C@H](C)Cl; Ea = 62.9 ± 2.1 kcal/mol   reaction energy -6.6 ± 0.5 kcal/mol
5. CC1=CCC1Cl.N; Ea = 71.3 ± 0.5 kcal/mol   reaction energy +18.7 ± 0.5 kcal/mol  (loss of ammonia)

Start: C/C(O)=C(\C)N(C)C=N
1. CC(=O)[C@]1(C)[C@H](N)N1C; Ea = 26.1 ± 0.6 kcal/mol   reaction energy +12.5 ± 0.6 kcal/mol
2. CC(=O)C(C)N(C)C=N; Ea = 69.6 ± 0.6 kcal/mol   reaction energy -7.0 ± 0.6 kcal/mol
3. C.CC(=O)/C(C)=N/C=N; Ea = 74.4 ± 2.1 kcal/mol   reaction energy +6.9 ± 0.6 kcal/mol  (loss of methane)
4. C[C@H](O)[C@]1(C)N=CN1C; Ea = 95.2 ± 0.7 kcal/mol   reaction energy +15.3 ± 0.6 kcal/mol

Start: C=C(CC)C1=CC=NC1
1. C=C(CC)c1cc[nH]c1; Ea = 36.6 ± 0.6 kcal/mol   reaction energy -12.4 ± 0.6 kcal/mol  ([1,5] hydrogen shift)
2. CC1(C2=CC=NC2)CC1; Ea = 74.2 ± 2.1 kcal/mol   reaction energy +9.2 ± 0.6 kcal/mol
3. C=C(CC)C1=C[C]NC1; Ea = 79.4 ± 0.6 kcal/mol   reaction energy +34.9 ± 0.6 kcal/mol  ([1,2] hydrogen shift)
4. CC/C(C)=C1\C=CN=C1; Ea = 80.7 ± 0.7 kcal/mol   reaction energy -0.8 ± 0.6 kcal/mol  ([1,7] hydrogen shift)

Start: CN[C@H]1O[C@H]1C=O
1. C/N=C/C(O)C=O; Ea = 23.5 ± 0.5 kcal/mol   reaction energy -16.8 ± 0.5 kcal/mol
2. C/[NH+]=C/O/C=C/[O-]; Ea = 42.9 ± 0.5 kcal/mol   reaction energy +24.9 ± 0.5 kcal/mol  (ring opening)
3. CNC(=O)CC=O; Ea = 61.7 ± 2.1 kcal/mol   reaction energy -43.2 ± 0.5 kcal/mol

Start: C=C[C@H]1CC[Si@@H]1C
1. C=[SiH]CC/C=C/C; Ea = 55.9 ± 0.5 kcal/mol   reaction energy +25.8 ± 0.5 kcal/mol
2. C[SiH]1CC=CCC1; Ea = 57.1 ± 0.5 kcal/mol   reaction energy -20.9 ± 0.5 kcal/mol  ([1,3] shift of a group)
3. C/C=C\C/C=[SiH]\C; Ea = 68.8 ± 0.5 kcal/mol   reaction energy +25.7 ± 0.5 kcal/mol

Start: CC1CC/C1=N/F
1. CC1CCN=C1F; Ea = 53.1 ± 0.5 kcal/mol   reaction energy -59.8 ± 0.5 kcal/mol

Start: C#CC(O)C(=O)CO
1. C#C[C@H]1O[C@]1(O)CO; Ea = 55.7 ± 0.3 kcal/mol   reaction energy +16.0 ± 0.3 kcal/mol
2. C=C1OCC(=O)C1O; Ea = 59.1 ± 0.3 kcal/mol   reaction energy -23.9 ± 0.3 kcal/mol
3. OCC1OC=C=C1O; Ea = 60.6 ± 0.3 kcal/mol   reaction energy +20.7 ± 0.3 kcal/mol
4. C#C/C(O)=C(\O)CO; Ea = 70.5 ± 0.3 kcal/mol   reaction energy +6.1 ± 0.3 kcal/mol  ([1,3] hydrogen shift)
5. C#CC=O.CO.[C-]#[O+]; Ea = 76.5 ± 0.5 kcal/mol   reaction energy +23.8 ± 0.3 kcal/mol
6. C=C1OC1C(=O)CO; Ea = 77.3 ± 0.3 kcal/mol   reaction energy +2.6 ± 0.3 kcal/mol
7. O=C1COC=CC1O; Ea = 82.0 ± 0.4 kcal/mol   reaction energy -26.4 ± 0.3 kcal/mol

Start: FC1=NCC1Br
1. C=N/C(F)=C/Br; Ea = 34.8 ± 0.4 kcal/mol   reaction energy +0.5 ± 0.4 kcal/mol  (ring opening)
2. FC1=NC1CBr; Ea = 58.4 ± 2.1 kcal/mol   reaction energy +19.5 ± 0.4 kcal/mol
3. F[C@]1(Br)[C@H]2CN21; Ea = 61.7 ± 0.5 kcal/mol   reaction energy +26.9 ± 0.4 kcal/mol
4. FC1=CCN1Br; Ea = 63.2 ± 2.1 kcal/mol   reaction energy +30.0 ± 0.4 kcal/mol  ([1,3] shift of a group)
5. F[C@H]1N2C[C@]12Br; Ea = 83.9 ± 0.5 kcal/mol   reaction energy +28.3 ± 0.4 kcal/mol